Loss of ammonia: 12 computed examples (electronic energies, gas phase; products apart; closed-shell steps only; machine-learned potential, ±0.6 kcal/mol)

barrier, reaction energy in kcal/mol
- CBCC(C)(N)O → CBCC(C)=O.N: 40.9, 5.8
- COC/C(Br)=C/CN → C=C/C(Br)=C\OC.N: 72.7, 9.9
- C=C(CN)NCC(C)N → C=CCNC(=C)CN.N: 80.8, 17.5
- C/N=C\SN → C=NC=S.N: 56.5, 9.9
- C[C@@](N)(C#N)[Si@H](O)CO → C=C(C#N)[SiH](O)CO.N: 72.0, 13.1
- CBCC(C)(N)O → C=C(O)CBC.N: 72.5, 17.9
- C=C(Cl)CC(C)CN → C=C(C)CC(=C)Cl.N: 72.3, 12.6
- NC1C/C(=C\Cl)CN1 → Cl/C=C1\CC=NC1.N: 57.6, 9.2
- N[C@@H]1CSCC[C@H]1O → N.OC1C=CSCC1: 70.7, 14.8
- COC(C)(N)CCCl → C=C(CCCl)OC.N: 78.4, 14.9
- CCC#CC(C)(N)CC → C=C(C#CCC)CC.N: 73.3, 14.2
- C[C@@H](CN)[C@](N)(O)Cl → CC(CN)C(=O)Cl.N: 33.7, 3.8